Loss of acetone: 9 computed examples (gas phase, electronic energies; products apart; closed-shell steps only; machine-learned potential)

(barrier, reaction energy; kcal/mol)
CC(C)C(N=O)C(C)(C)O>>CC(C)/C=N/O.CC(C)=O  25.6 ± 0.7  -7.6 ± 0.7
C=C(C)OC(C)(N)CN>>CC(=N)CN.CC(C)=O  27.9 ± 0.7  0.1 ± 0.6
C=C(C)OC(C)(N)CN>>C=C(N)CN.CC(C)=O  35.5 ± 0.6  3.1 ± 0.6
C=C(C)OC(C)(N)CN>>C/C(N)=C\N.CC(C)=O  40.1 ± 0.6  4.4 ± 0.6
C=C(O)C(P)C(C)(C)O>>C/C(O)=C/P.CC(C)=O  41.1 ± 0.6  6.6 ± 0.6
C[SiH2]OC(C)(C)S>>CC(C)=O.C[SiH2]S  42.0 ± 0.5  16.0 ± 0.5
COCOC(C)(C)O>>CC(C)=O.COCO  47.1 ± 0.3  9.7 ± 0.3
C=C(O)C(P)C(C)(C)O>>C=C(O)CP.CC(C)=O  87.8 ± 0.6  11.6 ± 0.6
CC(=O)CCN=C=N>>C=NC#N.CC(C)=O  88.7 ± 0.6  20.9 ± 0.6